Calculated reaction energies (gas phase, electronic energies; reactants and products apart; closed-shell steps only)

# COCBCCCO

| product | reaction energy (kJ/mol) |
|---|---|
| C=CCBCOC.O | +41 ± 2 |
| C=O.CCBCOC | +77 ± 2 |

---

# C=C1CSC1N.CC1=NNC1N

| product | reaction energy (kJ/mol) |
|---|---|
| C[C@]1(C[C@H]2CS[C@@H]2N)N=N[C@H]1N | -103 ± 4 |

---

# C=CCC(CC1CCC1)N=O

| product | reaction energy (kJ/mol) |
|---|---|
| C=CCO/N=C\CC1CCC1 | -24 ± 3 |
| C=CC.O=N/C=C/C1CCC1 | +79 ± 3 |
| C1CON=C(CC2CCC2)C1 | -114 ± 3 |
| C=C=C.O/N=C/CC1CCC1 | +82 ± 3 |
| O=N[C@H]1CCC[C@H]2CC[C@H]2C1 | -86 ± 3 |

---

# CBc1ccco1

| product | reaction energy (kJ/mol) |
|---|---|
| CB1C=CC=CO1 | -167 ± 2 |
| C=[BH-]C1C=CC=[O+]1 | +259 ± 2 |
| C/B=C/C=C\C=O | +145 ± 2 |
| BCc1ccco1 | +79 ± 2 |
| CBC1=CC[C]O1 | +253 ± 2 |
| C=[BH-]C1=[O+]CC=C1 | +164 ± 2 |

---

# COc1ccc(C(CF)N=O)cc1

| product | reaction energy (kJ/mol) |
|---|---|
| COc1ccc(/C(CF)=N/O)cc1 | -69 ± 4 |
| COc1ccc(/C(CF)=N\O)cc1 | -68 ± 4 |

---

# N=NC1(N)CN1.O=NC(=O)CO

| product | reaction energy (kJ/mol) |
|---|---|
| N=N[C@]1(N[C@](O)(CO)N=O)CN1 | -59 ± 9 |

---

# CCC(SC)/C(=C\N)SC=O

| product | reaction energy (kJ/mol) |
|---|---|
| C=S.CC/C=C(/CN)SC=O | +146 ± 3 |

---

# CN(C)C(CCN)N=O

| product | reaction energy (kJ/mol) |
|---|---|
| C=NC.NCC/C=N/O | +6 ± 3 |
| C=[N+](C)C(CCN)[N-]O | +204 ± 9 |
| CN(C)/C(CCN)=N/O | -91 ± 3 |